Calculated reactions, lowest barriers found (gas phase, electronic energies; reactants and products apart; closed-shell steps only)

reaction, barrier, reaction energy (kJ/mol)
N#CC(=O)C1=NCCN1 >> N#C/C([O-])=C1\N=CC[NH2+]1  268 ± 3  +122 ± 3
N#CC(=O)C1=NCCN1 >> N#C/C([O-])=C1/NCC=[NH+]1  285 ± 3  +105 ± 3
N#CC(=O)C1=NCCN1 >> N=C=C([O-])C1=[NH+]CC=N1  292 ± 3  +194 ± 9
N#CC(=O)C1=NCCN1 >> C/C=N\C(=N)C(=O)C#N  331 ± 3  +54 ± 3
CC1C=CCO1.OC1=NCC1 >> C[C@H]1C[C@@H](N2CCC2=O)CO1  110 ± 3  -164 ± 3
CC1C=CCO1.OC1=NCC1 >> C[C@H]1OCC[C@@H]1N1CCC1=O  111 ± 3  -162 ± 3
CC1C=CCO1.OC1=NCC1 >> C[C@H]1C[C@@H]([C@]2(O)CC=N2)CO1  162 ± 3  -76 ± 3
CC1C=CCO1.OC1=NCC1 >> C[C@H]1C[C@H]([C@@]2(O)CC=N2)CO1  165 ± 3  -73 ± 3
CC1C=CCO1.OC1=NCC1 >> C[C@H]1OCC[C@H]1OC1=NCC1  194 ± 3  -70 ± 3
CC1C=CCO1.OC1=NCC1 >> C[C@H]1OC=C[C@H]1[C@]1(O)CCN1  196 ± 3  -73 ± 3
CC1C=CCO1.OC1=NCC1 >> C[C@H]1C[C@@H](OC2=NCC2)CO1  202 ± 3  -74 ± 3
O=C(CO)CBr.O[C@@H]1C[C@@H](O)C1 >> OC[C@](O)(CBr)O[C@@H]1C[C@@H](O)C1  139 ± 4  -50 ± 4
O=C(CO)CBr.O[C@@H]1C[C@@H](O)C1 >> CC(O)CC=O.O=C(CO)CBr  230 ± 4  -74 ± 4
C/C=C1\SC(F)=C(Cl)S1 >> C=C[C@]12S[C@@H](F)[C@@]1(Cl)S2  295 ± 3  +54 ± 3
C/C=C1\SC(F)=C(Cl)S1 >> CC#CSC(Cl)C(F)=S  363 ± 3  +103 ± 3
CCC(O/C(S)=C\N)C(C)=O >> CC[C@H]1OC(=S)[C@@H](N)[C@]1(C)O  129 ± 3  -81 ± 3
CCC(O/C(S)=C\N)C(C)=O >> CCC(O)C(C)=O.NC=C=S  189 ± 3  +99 ± 3
COCC(=O)S.NC(F)N=O >> COC[C@](O)(S)N[C@@H](F)N=O  179 ± 3  -4 ± 3
COCC(=O)S.NC(F)N=O >> COCC(=O)SN(O)C(N)F  190 ± 9  -78 ± 3